Easiest reactions found, calculated (gas phase, electronic energies; products apart; ±0.03 eV)

reaction, reaction energy, barrier (eV)
O=C1NP/C1=C(/S)CF >> OC12N[PH]1=C2C(=S)CF  0.47  0.56
O=C1NP/C1=C(/S)CF >> OC1=C(C(=S)CF)PN1  0.50  0.57
O=C1NP/C1=C(/S)CF >> N=P.O=C=C=C(S)CF  2.81  2.79
O=C1NP/C1=C(/S)CF >> O=C=NP/C=C(/S)CF  -0.12  4.09